Calculated reaction energies (gas phase, no zero-point energy; products apart, ions in contact; closed-shell steps only; ±0.6 kcal/mol)

From C/C=[S+]/C
- C=[S+]CC: reaction energy 9.6 kcal/mol  ([1,3] hydrogen shift)
- C.CC#[S+]: reaction energy 19.7 kcal/mol  (loss of methane)

---

From CC1=C(S)SCOC1
- C=C(C)C(=S)S.C=O: reaction energy 21.4 kcal/mol  (retro-[4+2] cycloaddition)
- CC1=C([S-])[SH+]COC1: reaction energy 37.6 kcal/mol  ([1,3] hydrogen shift)
- CC1COCSC1=S: reaction energy -4.1 kcal/mol
- C=C1COCSC1=S.[H][H]: reaction energy 32.4 kcal/mol  (loss of hydrogen)
- CC1=C(SS)COC1: reaction energy -2.6 kcal/mol

---

From C=C1ONCCN1C
- C=C1O[NH2+]C[CH-]N1C: reaction energy 74.9 kcal/mol  (hydrogen shift)